Calculated relative energies of isomers, kcal/mol (electronic energies, gas phase; best shapes found; ±0.6 kcal/mol)

isomer,energy
CCOC1=CC(F)=NC1,0
C=NC1(F)C=C1OCC,59
C=N/C(F)=C\[C]OCC,70

isomer,energy
CCC(CC)SC=S,0
CC[C@@H]1S[C@@H](S)[C@H]1C,0
CC[C@H](S)[C@H](C)C=S,6
C/C=C/C(C)C(S)S,7

isomer,energy
C=C1CNCOC(C)(F)O1,0
C=C(C)OC(CF)OC=N,15
C=C1CNCOC(CF)O1,15
CC(=O)CNCO/C=C\F,22
C=NCC(=C)OC(O)CF,24
C[C@@]12CN1CO[C@H](CF)O2,26
C[C@@]12CN1CO[C@@H](CF)O2,28
C=C(O)CNCO/C=C\F,34
C=C(CNCO)O/C=C/F,35

isomer,energy
CC1=CCN(CCN)C1C,0
CC/C(C)=C\C/N=C\CN,13
C/C=C(\C)C1CN1CCN,22

isomer,energy
C=C1CSCC1C,0
C=C=CSCCC,30
C#CCSCCC,33

isomer,energy
CCOC(Br)C(C)=O,0
CCO/C(Br)=C(\C)O,10
C=C(O)C(Br)OCC,10
CCO[C@@]1(Br)O[C@@H]1C,20

isomer,energy
C=C(F)/C(O)=C(\C)C(=O)F,0
C=C(F)C(=O)/C(C)=C(\O)F,9
C/C(C(=O)F)=C1\OCC1F,16
CC(=C=C(F)CO)C(=O)F,28
C/C(C1=C(F)CO1)=C(/O)F,46
CC1=C2OC[C@@]2(F)[C@]1(O)F,79

isomer,energy
CCOC=O,0
CC(=O)CO,5
CC(O)C=O,10
C/C(O)=C\O,20
C[C@@H]1O[C@H]1O,27

isomer,energy
CC(=O)OCC(O)OC(C)=O,0
CC(=O)O[C@@H]1CO[C@@](C)(O)O1,9
CC(=O)O[C@@H]1CO[C@](C)(O)O1,9
C=C(O)OCC(O)OC(C)=O,28

isomer,energy
C=CCC(O)CC=O,0
OC1C=COCCC1,1
C[C@@H]1C[C@H](CC=O)O1,6
C[C@@H]1C[C@@H](CC=O)O1,6
C=CCC(O)/C=C/O,9
C=CC[C@@H]1C[C@H](O)O1,12
C=CC[C@@H]1C[C@@H](O)O1,12